[1,4] hydrogen shift, calculated (gas phase, no zero-point energy; closed-shell steps only; ±3 kJ/mol)

barrier, reaction energy in kJ/mol
C#CN(N)CCO | C=[C-][N+](=N)CCO | 253 | 55
C/C=C/C(=O)C(C)[SiH3] | C/C=C/C(=[OH+])C(C)[SiH2-] | 222 | 161
[BH3-]O/C(C)=[NH+]\CC(=O)OC(C)=O | [BH3-]O/C(C)=N\C/C(O)=[O+]/C(C)=O | 178 | 162
C=C/C=C(/CO)N[SiH2]C | C=CC/C(C[O-])=[NH+]/[SiH2]C | 216 | 196
CC1[NH2+][B-]1(C=N)C(=O)C#N | CC1N[B-]1(C=N)C(=[OH+])C#N | 140 | 127
C=C1PON=C1C(C)[SiH3] | C=C1PO[NH+]=C1C(C)[SiH2-] | 226 | 175